Isomers by computed energy, eV (electronic energies, gas phase; best shapes found; ±0.018 eV)

| isomer | energy |
|---|---|
| C=C1CCC(CN)(CN)N1 | 0.00 |
| C=C=CCC(N)(CN)CN | 1.30 |
| C#CCCC(N)(CN)CN | 1.34 |

---

| isomer | energy |
|---|---|
| N#CC[SH](=O)=O | 0.00 |
| CS(=O)(=O)C#N | 0.10 |
| [C-]#[N+]S(C)(=O)=O | 0.63 |
| C=S(=O)(O)C#N | 2.05 |